Isomers, calculated energies in kJ/mol (gas phase, electronic energies; best shapes found; from a machine-learned potential)

isomer,energy
C/C=C(C)\C(C)=C\C,0
C=C/C(C)=C(\C)CC,1 ± 1
CCC1(C)CC=C1C,28 ± 1
C/C=C(/C)C1(C)CC1,33 ± 1
C=CC(C)C1(C)CC1,42 ± 1

isomer,energy
CC=C=C=C(F)C(C)=S=S,0
C=C(SS)C(F)=C=C=CC,11 ± 3
CC1C#CC(F)=C(SS)C1,77 ± 3